Calculated start, saddle point and product (electronic energies, gas phase; ±0.8 kcal/mol)

CC(=O)N/C=C/c1ccccc1 → C/C(O)=N\C=C\c1ccccc1 ([1,3] hydrogen shift)

23
reactant, positions in Å
C -1.68 -1.04 0.54
C -3.07 -1.09 0.62
C -3.83 0.06 0.39
C -3.19 1.25 0.07
C -1.81 1.30 -0.01
C -1.03 0.16 0.23
C 0.43 0.28 0.17
C 1.27 -0.57 0.79
N 2.66 -0.56 0.74
C 3.53 -0.17 -0.25
C 2.97 0.22 -1.59
O 4.73 -0.18 -0.03
H -1.11 -1.94 0.68
H -3.56 -2.02 0.86
H -4.91 0.01 0.45
H -3.77 2.14 -0.13
H -1.32 2.23 -0.26
H 0.83 1.12 -0.38
H 0.87 -1.35 1.43
H 3.15 -0.91 1.55
H 3.75 0.04 -2.33
H 2.07 -0.33 -1.84
H 2.74 1.29 -1.60

23
transition state, 41.0 kcal/mol above the reactant
C -1.75 -1.07 0.58
C -3.13 -1.12 0.67
C -3.89 0.02 0.42
C -3.25 1.21 0.09
C -1.86 1.25 0.01
C -1.09 0.12 0.26
C 0.37 0.23 0.20
C 1.23 -0.63 0.78
N 2.61 -0.56 0.70
C 3.40 -0.13 -0.26
C 3.05 0.30 -1.64
O 4.60 -0.19 0.18
H -1.17 -1.98 0.74
H -3.62 -2.05 0.91
H -4.97 -0.02 0.49
H -3.83 2.10 -0.11
H -1.37 2.18 -0.25
H 0.76 1.09 -0.33
H 0.86 -1.43 1.40
H 3.85 -0.62 1.17
H 3.85 0.00 -2.31
H 2.10 -0.13 -1.95
H 2.97 1.38 -1.67

23
product, +8.6 kcal/mol relative to the reactant
C -1.80 -1.02 0.57
C -3.18 -1.06 0.53
C -3.91 0.10 0.25
C -3.24 1.29 0.02
C -1.85 1.32 0.07
C -1.10 0.17 0.35
C 0.36 0.27 0.38
C 1.20 -0.70 0.76
N 2.59 -0.56 0.86
C 3.30 -0.20 -0.13
C 2.91 0.03 -1.55
O 4.62 -0.01 0.06
H -1.25 -1.93 0.78
H -3.70 -1.99 0.71
H -4.99 0.06 0.21
H -3.79 2.19 -0.20
H -1.33 2.26 -0.11
H 0.78 1.23 0.10
H 0.83 -1.65 1.13
H 4.78 -0.17 1.00
H 3.64 -0.45 -2.20
H 1.91 -0.34 -1.75
H 2.93 1.10 -1.77

Changing bonds at start, saddle and product (Å; atoms numbered as listed): N9–H20 1.01, 1.33, 2.23; O12–H20 2.35, 1.31, 0.97